Computed reactions, easiest found (electronic energies, gas phase; products apart)

From NCN(N)/C(=C\O)CO

| product | barrier (kcal/mol) | reaction energy (kcal/mol) | kind |
|---|---|---|---|
| C=N.NN=C(CO)CO | 48.1 ± 0.6 | 15.6 ± 0.6 |  |
| N.NC/N=C(/C=O)CO | 52.8 ± 2.1 | -13.0 ± 0.6 | loss of ammonia |


From CC(C)=C=C(Cl)CO

| product | barrier (kcal/mol) | reaction energy (kcal/mol) | kind |
|---|---|---|---|
| C=C(C)C#CCO.Cl | 44.3 ± 0.6 | 18.4 ± 0.6 | loss of hydrogen chloride |
| C=O.CC(C)C#CCl | 52.5 ± 0.6 | 29.2 ± 0.6 | loss of formaldehyde |
| C=C(Cl)C(O)=C(C)C | 68.4 ± 0.6 | -15.7 ± 0.6 | [1,3] shift of a group |
| CC(C)C1=C(Cl)CO1 | 79.6 ± 0.6 | 1.8 ± 0.6 |  |
| C=O.CC(C)=C=CCl | 87.6 ± 0.6 | 21.7 ± 0.6 | loss of formaldehyde |


From CNC1COC(=O)P1

| product | barrier (kcal/mol) | reaction energy (kcal/mol) | kind |
|---|---|---|---|
| C[NH2+]C1COC([O-])=P1 | 34.5 ± 0.6 | 21.6 ± 0.6 | [1,3] hydrogen shift |
| C/N=C/COC(O)=P | 44.1 ± 0.6 | 29.1 ± 0.6 |  |
| CNC1COC(O)=P1 | 57.5 ± 0.6 | 11.7 ± 0.6 | [1,3] hydrogen shift |
| CNC(CO)P=C=O | 61.6 ± 0.6 | 15.9 ± 0.6 |  |
| C/N=C\COC(=O)P | 62.4 ± 0.6 | 15.4 ± 0.6 |  |
| CNC(C=O)PC=O | 78.1 ± 0.6 | 23.4 ± 0.6 |  |


From C[BH-](C)OC(=[OH+])C[Si](C)(C)C

| product | barrier (kcal/mol) | reaction energy (kcal/mol) | kind |
|---|---|---|---|
| C.CBOC(=O)C[Si](C)(C)C | 19.8 ± 0.8 | -11.3 ± 0.8 | loss of methane |
| C=C(OB(C)C)O[Si](C)(C)C.[H][H] | 48.7 ± 0.8 | -9.1 ± 0.8 | loss of hydrogen |
| C.C[BH-](C)OC(=[OH+])C=[Si](C)C | 76.9 ± 0.8 | 42.8 ± 0.8 | loss of methane |
| C[BH-](C)O/C(C)=[O+]/[Si](C)(C)C | 79.2 ± 0.8 | -10.4 ± 0.8 |  |
| CBC.C[Si](C)(C)C=C=O.O | 86.4 ± 0.8 | 46.3 ± 0.8 |  |
| CC[Si](C)(C)C(=[OH+])O[BH-](C)C | 120.1 ± 2.1 | 13.7 ± 0.8 |  |